Computed activation energies (electronic energies, gas phase; closed-shell steps only)

{
  "reactant": "CC(N=S)ON(C)C",
  "reactions_kcal_mol": [
    {
      "product": "C/C=N\\[S-].C[N+](C)=O",
      "barrier": 23.8,
      "error": 2.1,
      "type": "dissociation"
    },
    {
      "product": "C/C(=[NH+]\\[S-])ON(C)C",
      "barrier": 38.2,
      "error": 2.1,
      "type": "[1,2] hydrogen shift"
    },
    {
      "product": "C/C(=N\\S)ON(C)C",
      "barrier": 50.3,
      "error": 2.1,
      "type": "[1,3] hydrogen shift"
    },
    {
      "product": "C=NC.CC(O)N=S",
      "barrier": 56.1,
      "error": 2.1
    }
  ]
}


{
  "reactant": "CO[C@@]1(N=O)OC[C@]1(C)OC",
  "reactions_kcal_mol": [
    {
      "product": "C=O.COC1(C)CO/C1=N\\O",
      "barrier": 47.6,
      "error": 2.1,
      "type": "loss of formaldehyde"
    }
  ]
}


{
  "reactant": "CC=C=C(F)CSC",
  "reactions_kcal_mol": [
    {
      "product": "C=C(F)/C=C/C.C=S",
      "barrier": 37.8,
      "error": 0.6
    },
    {
      "product": "C=C(F)C#CC.CS",
      "barrier": 62.3,
      "error": 0.6,
      "type": "loss of methanethiol"
    },
    {
      "product": "C=CC#CCSC.F",
      "barrier": 66.8,
      "error": 0.6,
      "type": "loss of hydrogen fluoride"
    },
    {
      "product": "CC=C=C=CSC.F",
      "barrier": 68.5,
      "error": 0.6,
      "type": "loss of hydrogen fluoride"
    }
  ]
}


{
  "reactant": "O=C(F)[C@@H](Cl)[C@@H]1C[SiH2]1",
  "reactions_kcal_mol": [
    {
      "product": "O=C(F)/C=C\\C[SiH2]Cl",
      "barrier": 27.7,
      "error": 0.6
    },
    {
      "product": "F[C@]12O[SiH2]C[C@H]1[C@@H]2Cl",
      "barrier": 40.9,
      "error": 0.6
    },
    {
      "product": "F[C@@H]1O[Si@H]2C[C@H]2[C@@H]1Cl",
      "barrier": 58.8,
      "error": 0.6
    },
    {
      "product": "F.O=C=C(Cl)C1C[SiH2]1",
      "barrier": 62.6,
      "error": 0.6,
      "type": "loss of hydrogen fluoride"
    },
    {
      "product": "C1=C[SiH2]1.O/C(F)=C/Cl",
      "barrier": 70.4,
      "error": 0.6
    }
  ]
}


{
  "reactant": "C=C(C)C(CBr)(CCC)OC",
  "reactions_kcal_mol": [
    {
      "product": "C=CC.COC(CBr)=C(C)C",
      "barrier": 58.2,
      "error": 0.8,
      "type": "loss of propene"
    },
    {
      "product": "C=C(C)/C(=C/CC)CBr.CO",
      "barrier": 68.7,
      "error": 0.8,
      "type": "loss of methanol"
    },
    {
      "product": "C=C(C)C(O)(CBr)CC(C)C",
      "barrier": 109.8,
      "error": 2.1
    }
  ]
}


{
  "reactant": "COC(=O)CPF",
  "reactions_kcal_mol": [
    {
      "product": "C=C=O.COPF",
      "barrier": 49.5,
      "error": 0.5,
      "type": "loss of ketene"
    },
    {
      "product": "COC1(O)CP1F",
      "barrier": 56.5,
      "error": 0.5
    },
    {
      "product": "COC(=O)C=P.F",
      "barrier": 60.9,
      "error": 0.5,
      "type": "loss of hydrogen fluoride"
    },
    {
      "product": "CO/C(O)=C\\PF",
      "barrier": 68.2,
      "error": 0.5,
      "type": "[1,3] hydrogen shift"
    },
    {
      "product": "COP(F)CC=O",
      "barrier": 70.3,
      "error": 0.6
    },
    {
      "product": "CO.O=C1CP1F",
      "barrier": 72.2,
      "error": 0.5,
      "type": "loss of methanol"
    },
    {
      "product": "C=PF.COC=O",
      "barrier": 85.1,
      "error": 0.5
    }
  ]
}


{
  "reactant": "CC1(C)C(F)C1(C)C",
  "reactions_kcal_mol": [
    {
      "product": "CC(C)=CC(C)(C)F",
      "barrier": 54.4,
      "error": 2.1
    },
    {
      "product": "C=C(C)C(C)(C)CF",
      "barrier": 66.6,
      "error": 0.6
    }
  ]
}


{
  "reactant": "BN(C)OCO",
  "reactions_kcal_mol": [
    {
      "product": "CN1BOCO1.[H][H]",
      "barrier": 45.1,
      "error": 0.4,
      "type": "loss of hydrogen"
    },
    {
      "product": "[BH3-][N+](=C)OCO",
      "barrier": 52.4,
      "error": 0.4,
      "type": "[1,3] hydrogen shift"
    },
    {
      "product": "BN=C.OCO",
      "barrier": 65.5,
      "error": 0.5
    },
    {
      "product": "BN(C)OC=O.[H][H]",
      "barrier": 85.4,
      "error": 0.4,
      "type": "loss of hydrogen"
    }
  ]
}